Calculated reactions, lowest barriers found (electronic energies, gas phase; products apart; closed-shell steps only; ±0.8 kcal/mol)

Reactant: OB(O)CCC(Br)C(F)(F)F
Product: Br.OB(O)C/C=C/C(F)(F)F
Barrier: 66.0 kcal/mol
Reaction energy: 21.2 kcal/mol

Reactant: OB(O)CCC(Br)C(F)(F)F
Product: OB(O)CCC(F)C(F)(F)Br
Barrier: 73.7 kcal/mol
Reaction energy: 16.9 kcal/mol

Reactant: OB(O)CCC(Br)C(F)(F)F
Product: F.OB(O)CCC(Br)=C(F)F
Barrier: 80.5 kcal/mol
Reaction energy: 35.3 kcal/mol

Reactant: OB(O)CCC(Br)C(F)(F)F
Product: CCC(Br)(B(O)O)C(F)(F)F
Barrier: 106.0 kcal/mol
Reaction energy: 0.5 kcal/mol

Reactant: OB(O)CCC(Br)C(F)(F)F
Product: F.OB(O)[C@H]1C[C@H](Br)C1(F)F
Barrier: 109.0 kcal/mol
Reaction energy: 24.6 kcal/mol

Reactant: OB(O)CCC(Br)C(F)(F)F
Product: OB(O)CCC(F)(F)C(F)Br
Barrier: 120.2 kcal/mol
Reaction energy: 15.2 kcal/mol